Computed reactions, easiest found (gas phase, electronic energies; ±0.4 kcal/mol)

N#CSC(N)[SiH3]
  N#CS[SiH2]CN   energy change -21.1 kcal/mol, barrier 21.3 kcal/mol
  NC([SiH3])N=C=S   energy change -2.6 kcal/mol, barrier 22.7 kcal/mol
  NC1[SiH2]N[C]S1   energy change +5.0 kcal/mol, barrier 66.4 kcal/mol